Loss of methanol, calculated barrier and reaction energy (gas phase, electronic energies; products apart; closed-shell steps only; machine-learned potential, ±0.6 kcal/mol)

(barrier, reaction energy; kcal/mol)
CON(C)C(C=O)=C(C)C>>C=C(C)/C(C=O)=N/C.CO  44.9  -13.5
COC=C=C(O)Br>>C#CC(=O)Br.CO  39.4  6.4
C=C(OC)C(C)NCC>>C#CC(C)NCC.CO  84.5  34.1
C/C=C(/C=N)OC>>CC=C=C=N.CO  92.1  36.1
COC1(C)C=CNO1>>CO.Cc1ccno1  45.5  -11.8
C=C(OC)C(C)NCC>>C=C=C(C)NCC.CO  88.6  29.3